Computed reactions and their energies (gas phase, no zero-point energy; reactants and products apart; closed-shell steps only; from a machine-learned potential, ±0.03 eV)

reaction, reaction energy (eV)
C=CC(/[S+]=C/C=[N+]([O-])[O-])C(=C)C >> C=CC([S+]=C=CN([O-])O)C(=C)C  1.68
C=CC(/[S+]=C/C=[N+]([O-])[O-])C(=C)C >> C=C[C@@]1(C(=C)C)S[C@@H]1/C=[N+](/[O-])O  0.30
NC=C=C(O)Cl.O=COC1CN1 >> N=C/C(=C(/O)Cl)[C@@H](O)O[C@H]1CN1  -1.25
NC=C=C(O)Cl.O=COC1CN1 >> OC(Cl)=C=CN[C@@H](O)O[C@H]1CN1  -0.06
CSCC[C@@H](C)O[Si@H](C)C=O >> C/[Si-]=[O+]/C(C)CCSC.C=O  1.83
CSCC[C@@H](C)O[Si@H](C)C=O >> CSCC[C@@H](C)O[Si@]1(C)CO1  -0.54
CSCC[C@@H](C)O[Si@H](C)C=O >> C/C=C\CSC.C[SiH](O)C=O  0.72
CSCC[C@@H](C)O[Si@H](C)C=O >> CSCCC(C)O/[Si](C)=C/O  1.31
CSCC[C@@H](C)O[Si@H](C)C=O >> CSCC[C@H]1C[C@@H](O)[Si@@H](C)O1  -0.33
CSCC[C@@H](C)O[Si@H](C)C=O >> CCCCSC.C[Si](=O)C=O  1.21
N#Cc1csc(O)c1O >> N#C/C(C=S)=C(\O)C=O  0.87
N#Cc1csc(O)c1O >> N#CC1=CSC(=O)C1O  0.06
N#Cc1csc(O)c1O >> N#CC1=CSC(O)C1=O  0.15
N#Cc1csc(O)c1O >> N#C/C(=C/S)C(O)=C=O  1.54
N#Cc1csc(O)c1O >> N#CC(C=S)C(O)=C=O  1.84